Easiest reactions found, calculated (gas phase, electronic energies; reactants and products apart; closed-shell steps only)

reaction, barrier, reaction energy (kJ/mol)
O=C1C=C2ON2BO1 -> O=C1OBN2C(=O)C12 | 11 ± 9 | -254 ± 3
O=C1C=C2ON2BO1 -> N=BOC(=O)C=C=O | 134 ± 3 | -261 ± 3
O=C1C=C2ON2BO1 -> O=C1CC23N4[O+]2[B-]43O1 | 305 ± 2 | 168 ± 2
C[C@@]1(O)CCCC[C@H]1F -> CC1(O)C=CCCC1.F | 264 ± 3 | 65 ± 3
C[C@@]1(O)CCCC[C@H]1F -> C=C1CCCCC1F.O | 297 ± 3 | 71 ± 3
C[C@@]1(O)CCCC[C@H]1F -> CC1=CCCCC1F.O | 321 ± 3 | 62 ± 3
C[C@@]1(O)CCCC[C@H]1F -> CC1=C(F)CCCC1.O | 332 ± 3 | 59 ± 3
C[C@@]1(O)CCCC[C@H]1F -> CCCCC(F)C(C)=O | 365 ± 3 | 45 ± 3
C[C@@]1(O)CCCC[C@H]1F -> C.O=C1CCCCC1F | 384 ± 3 | 58 ± 3
C[C@@]1(O)CCCC[C@H]1F -> CC(=O)CCCCCF | 393 ± 3 | 49 ± 3
C[C@@]1(O)CCCC[C@H]1F -> C[C@@H]1[C@H](O)CCC[C@H]1F | 416 ± 3 | 11 ± 3
CO[C@@H](C)[C@H](O)[C@@H](N)N=N -> COC(C)C=O.N/C=N/N | 140 ± 3 | 43 ± 3
CO[C@@H](C)[C@H](O)[C@@H](N)N=N -> CO/C(C)=C\C(N)N=N.O | 335 ± 3 | 62 ± 3
C=C1PS[C@@H]2[C@H](O)N12 -> CC1=NC(C=O)SP1 | 112 ± 2 | -116 ± 2
C=C1PS[C@@H]2[C@H](O)N12 -> C=C1N=CC(O)SP1 | 130 ± 3 | -49 ± 2
C=C1PS[C@@H]2[C@H](O)N12 -> OC(C=S)/N=C1/CP1 | 246 ± 2 | 95 ± 2
CC1C=C1C#N.CC1C=C1S -> CC1=C[C@@]1(S)C(=N)C1=C[C@@H]1C | 138 ± 4 | -60 ± 3
CC1C=C1C#N.CC1C=C1S -> C[C@@H]1C=C1/C=N/[C@@H]1C(=S)[C@H]1C | 145 ± 3 | -80 ± 3
CC1C=C1C#N.CC1C=C1S -> C[C@@H]1C=C1/C=N/[C@H]1C(=S)[C@H]1C | 155 ± 3 | -74 ± 3
CC1C=C1C#N.CC1C=C1S -> CC1=C(S)[C@@H]1/N=C/C1=C[C@@H]1C | 162 ± 3 | -40 ± 3
CC1C=C1C#N.CC1C=C1S -> C[C@@H]1C2=C=N[C@@H]3[C@H](C)[C@]3(S)[C@@H]21 | 175 ± 3 | -61 ± 3
C=C(C)C(=S)CS -> CC1=C(CS)SC1 | 132 ± 2 | 11 ± 2
C=C(C)C(=S)CS -> C=C(C)C1(S)CS1 | 142 ± 2 | 18 ± 2
C=C(C)C(=S)CS -> C=S.CC(C)=C=S | 213 ± 2 | 136 ± 2
C=C(C)C(=S)CS -> CC1(C)SCC1=S | 222 ± 9 | -18 ± 2
C#COC=C=O.CC1=C(Br)CO1 -> C=C1OCC1(Br)/C=C/OC=C=O | 132 ± 4 | -237 ± 4
CN[C@@H](N)[C@@](C)(NS)SN -> C/N=C/C(C)(NS)SN.N | 232 ± 3 | 46 ± 3